Easiest computed reactions found for COCCS(=O)(=O)Cl, by partner (gas phase, no zero-point energy; reactants and products apart; closed-shell steps only)

| partner | products | barrier (kcal/mol) | reaction energy (kcal/mol) |
|---|---|---|---|
| hydrogen chloride | CO.O=S(=O)(Cl)CCCl | 56.1 ± 0.7 | -0.7 ± 0.6 |
| ethanol | CCOS(=O)(O)(Cl)CCOC | 41.6 ± 0.8 | 33.2 ± 0.8 |
| methanethiol | COCCS(=O)(O)(Cl)SC | 42.9 ± 0.8 | 33.5 ± 0.7 |
| 1,3-butadiene | C=CC1CS(=O)(Cl)(CCOC)O1 | 64.7 ± 0.9 | 24.0 ± 0.8 |
| dimethylamine | COCCS(=O)(=O)N(C)C.Cl | 19.2 ± 0.8 | -8.9 ± 0.8 |
| silane | COCC[SH](=O)(Cl)O[SiH3] | 45.0 ± 0.6 | 17.4 ± 0.6 |
| ozone | O=S(=O)(Cl)CCOCOOO | 23.6 ± 2.2 | -49.6 ± 0.8 |
| 2-methoxybutadiene | COCC(C/C=C(\C)OC)S(=O)(=O)Cl | 45.1 ± 1.0 | -22.6 ± 1.0 |
| hydrogen bromide | COCCS(=O)(=O)Br.Cl | 47.6 ± 0.7 | -2.1 ± 0.7 |